Computed reactions, easiest found (gas phase, electronic energies; products apart, ions in contact; closed-shell steps only; from a machine-learned potential)

Start: C=CCC(N)(N)C/N=C/C
  C/C=N/CC(=N)N.C=CC   ΔE 9.4 ± 0.7 kcal/mol, barrier 50.5 ± 0.7 kcal/mol
  C=CC[C@@]1(N)CN[C@@H](C)N1   ΔE -4.7 ± 0.7 kcal/mol, barrier 55.8 ± 0.7 kcal/mol
  C=CC=C(N)N.C=NCC   ΔE 19.5 ± 0.7 kcal/mol, barrier 65.0 ± 0.8 kcal/mol
  C/C=N/[C@@H]1[C@@H](C)CC1(N)N   ΔE 0.1 ± 0.7 kcal/mol, barrier 67.2 ± 2.1 kcal/mol
  C/C=N/CC1(N)CCCN1   ΔE -10.6 ± 0.7 kcal/mol, barrier 100.1 ± 0.7 kcal/mol

* * *

Start: CCP(Br)C(C)(F)C=O
  C/C(F)=C/O.C/C=P\Br   ΔE 28.9 ± 0.6 kcal/mol, barrier 44.7 ± 0.6 kcal/mol
  C=C(C=O)P(Br)CC.F   ΔE 10.7 ± 0.6 kcal/mol, barrier 59.8 ± 0.6 kcal/mol
  CC(F)=C=O.CCPBr   ΔE 40.8 ± 0.6 kcal/mol, barrier 64.1 ± 0.7 kcal/mol
  CCP(Br)C(C)=C=O.F   ΔE 4.2 ± 0.6 kcal/mol, barrier 72.7 ± 0.6 kcal/mol
  C[C@@]1(F)[C@@H](O)CCP1Br   ΔE -9.0 ± 0.6 kcal/mol, barrier 79.4 ± 0.6 kcal/mol
  C=C(F)P(Br)CC.C=O   ΔE 31.3 ± 0.6 kcal/mol, barrier 81.6 ± 0.6 kcal/mol

* * *

Start: CO[C@@]1(CF)[SiH2]C[C@]1(C)S
  C=C(OC)C(C)(S)C[SiH2]F   ΔE -53.3 ± 0.7 kcal/mol, barrier 28.6 ± 0.7 kcal/mol
  CO[C@@]1(F)C[SiH2]C[C@]1(C)S   ΔE -31.3 ± 0.7 kcal/mol, barrier 47.3 ± 0.7 kcal/mol
  CO[C@]1(F)C[C@@](C)(S)C[SiH2]1   ΔE -21.4 ± 0.7 kcal/mol, barrier 69.4 ± 0.7 kcal/mol
  COC(CF)[SiH2]CC(C)=S   ΔE -5.8 ± 0.7 kcal/mol, barrier 70.3 ± 0.7 kcal/mol
  CC1(S)C[SiH2]/C1=C\F.CO   ΔE 14.4 ± 0.7 kcal/mol, barrier 73.0 ± 0.7 kcal/mol
  C=C(S)C[SiH2][C-](CF)[OH+]C   ΔE 63.5 ± 0.7 kcal/mol, barrier 73.3 ± 0.7 kcal/mol

* * *

Start: C=C/C(CCCC)=C(/C)N
  C/C=C(/CCCC)C(C)=N   ΔE -2.1 ± 0.7 kcal/mol, barrier 29.0 ± 0.7 kcal/mol

* * *

Start: CB1SCC1F
  C=CF.CB=S   ΔE 9.8 ± 0.4 kcal/mol, barrier 39.8 ± 0.4 kcal/mol
  CBS/C=C/F   ΔE 11.2 ± 0.4 kcal/mol, barrier 55.2 ± 0.4 kcal/mol
  C[B-]1=C(F)C[SH+]1   ΔE 42.2 ± 0.4 kcal/mol, barrier 57.2 ± 0.5 kcal/mol
  CB1SC1CF   ΔE 4.4 ± 0.4 kcal/mol, barrier 61.0 ± 0.4 kcal/mol
  CBC(F)C=S   ΔE 33.9 ± 0.4 kcal/mol, barrier 62.2 ± 0.4 kcal/mol
  C=[B-]1[SH+]CC1F   ΔE 49.4 ± 0.4 kcal/mol, barrier 62.4 ± 0.4 kcal/mol
  CB1C=CS1.F   ΔE 20.5 ± 0.4 kcal/mol, barrier 69.8 ± 0.4 kcal/mol
  C=BSCCF   ΔE 28.9 ± 0.4 kcal/mol, barrier 73.0 ± 0.4 kcal/mol

* * *

Start: CC1CNC/C1=C\C(C)(C)S
  C=C(CC(C)(C)S)C(C)C=N   ΔE 6.9 ± 0.8 kcal/mol, barrier 76.4 ± 2.1 kcal/mol
  C=NC/C(=C/C)CC(C)(C)S   ΔE 11.1 ± 0.8 kcal/mol, barrier 76.5 ± 2.1 kcal/mol
  C[C@@H]1CN2C[C@]12CC(C)(C)S   ΔE 24.9 ± 0.8 kcal/mol, barrier 91.6 ± 0.8 kcal/mol
  C[C@@H]1CN2C[C@@]12CC(C)(C)S   ΔE 25.2 ± 0.8 kcal/mol, barrier 92.2 ± 0.8 kcal/mol
  C=NCC(C)/C=C/C(C)(C)S   ΔE 10.7 ± 0.8 kcal/mol, barrier 108.2 ± 0.8 kcal/mol
  C=NC/C(=C\C(C)(C)S)CC   ΔE 13.7 ± 0.8 kcal/mol, barrier 109.2 ± 0.8 kcal/mol

* * *

Start: COCN(C#[O+])CCF
  C=O.C=[N+](C=O)CCF   ΔE 0.1 ± 0.6 kcal/mol, barrier 29.4 ± 0.6 kcal/mol
  C=CN(C#[O+])COC.F   ΔE 6.5 ± 0.6 kcal/mol, barrier 68.7 ± 0.6 kcal/mol

* * *

Start: C=C1CSC(C)CO1
  C=C(C)SCC(C)=O   ΔE -4.9 ± 0.6 kcal/mol, barrier 55.6 ± 0.6 kcal/mol
  C=CCOC(=C)CS   ΔE 19.6 ± 0.6 kcal/mol, barrier 75.6 ± 0.7 kcal/mol
  C=C(C=S)OCCC   ΔE 13.8 ± 0.6 kcal/mol, barrier 77.4 ± 2.1 kcal/mol
  C=C(O)CSC(=C)C   ΔE 6.2 ± 0.6 kcal/mol, barrier 79.1 ± 0.6 kcal/mol
  C=C=CSC(C)CO   ΔE 26.6 ± 0.6 kcal/mol, barrier 80.7 ± 0.6 kcal/mol
  C[C@@]12CS[C@@H](CO1)C2   ΔE -14.1 ± 0.6 kcal/mol, barrier 90.5 ± 0.6 kcal/mol
  C=CSCC(=O)CC   ΔE -1.5 ± 0.6 kcal/mol, barrier 92.9 ± 2.1 kcal/mol